Reactions found by calculation (gas phase, no zero-point energy; products apart; closed-shell steps only; machine-learned potential, ±0.6 kcal/mol)

CCC(C)(N)C(=[CH2:1])[OH:2] → CCC(C)(N)C([CH3:1])=[O:2] ([1,3] hydrogen shift): broken O2–H3; formed C1–H3; barrier 59.5 kcal/mol   reaction energy -9.4 kcal/mol

C=C(O)[C:1](C)([NH2:2])[CH2:3]C → C=C(O)/[C:1](C)=[CH:3]/C.[NH3:2] (loss of ammonia): broken C1–N2, C3–H4; formed N2–H4; barrier 77.7 kcal/mol   reaction energy 14.8 kcal/mol

C=C(O)[C:1](C)([NH2:2])[CH2:3]C → C=C(O)[C:1](C)=[NH:2].C[CH3:3] (loss of ethane): broken C1–C3, N2–H4; formed C3–H4; barrier 104.2 kcal/mol   reaction energy 11.4 kcal/mol

C=[C:1](O)[C:2](C)(CC)[NH2:3] → C=[CH:1]O.CC[C:2](C)=[NH:3] (fragmentation): broken C1–C2, N3–H4; formed C1–H4; barrier 104.6 kcal/mol   reaction energy 20.9 kcal/mol